Lowest calculated barriers found (electronic energies, gas phase; relative to the pair in contact; products in contact; ±0.6 kcal/mol)

Reactant: C=[O+]C.CC(Cl)B(O)O
Product: C=O.C[OH+]B(O)C(C)Cl
Reaction energy: 5.3 kcal/mol
Barrier: 17.5 kcal/mol

Reactant: C=[O+]C.NCCCCl
Product: C=C.C=[NH2+].COCCl
Reaction energy: -7.1 kcal/mol
Barrier: 14.4 kcal/mol

Reactant: C=[O+]C.NCCCCl
Product: C=O.C[NH2+]CCCCl
Reaction energy: -47.7 kcal/mol
Barrier: 38.9 kcal/mol

Reactant: C=[O+]C.CC(Cl)C=O
Product: C=O.C=[O+]CC(C)Cl
Reaction energy: 3.1 kcal/mol
Barrier: 21.2 kcal/mol

Reactant: C=[O+]C.CC(Cl)C=O
Product: C/[O+]=C/C(C)Cl.C=O
Reaction energy: 1.6 kcal/mol
Barrier: 53.0 kcal/mol